Calculated reactions (electronic energies, gas phase; products apart; closed-shell steps only; ±3 kJ/mol)

reactant: O=C(O)C1=N[NH:1][CH2:2][S:3]/C1=C\F
product: O=C(O)C(=N/[N:1]=[CH2:2])/C(=C/F)[SH:3]
bonds: broken N1–H4, C2–S3; formed S3–H4
barrier: 209 kJ/mol
reaction energy: +81 kJ/mol

reactant: O=C(O)C1=N[NH:1][CH2:2][S:3]/C1=[CH:4]\F
product: O=C(O)/C(=N/[N:1]=[CH2:2])C(=[S:3])[CH2:4]F
bonds: broken N1–H5, C2–S3; formed C4–H5
barrier: 238 kJ/mol
reaction energy: +83 kJ/mol

reactant: O=C(O)C1=[N:1][NH:2]CS/C1=C\F
product: [O-]/C(O)=C1\C(=C\F)SC[N:2]=[NH+:1]1
bonds: broken N2–H3; formed N1–H3
barrier: 253 kJ/mol
reaction energy: +33 kJ/mol

reactant: O=C(O)C1=N[NH:1][CH2:2][S:3]/[C:4]1=C\F
product: O=C(O)C(N=[NH:1])=[C:4]=CF.[CH2:2]=[S:3]
bonds: broken N1–C2, S3–C4
barrier: 321 kJ/mol
reaction energy: +295 kJ/mol

reactant: O=C(O)C1=N[NH:1]CS/[C:2]1=[CH:3]\F
product: O=C(O)C1=N[N:1]2CS[C:2]12[CH2:3]F
bonds: broken N1–H4; formed N1–C2, C3–H4
barrier: 421 kJ/mol
reaction energy: +127 kJ/mol

* * *

reactant: C/C(=C/[OH:1])C(C(=O)Cl)=[O:2]
product: C/C(C=[O:1])=C(\C(=O)Cl)[OH:2]
bonds: broken O1–H3; formed O2–H3
barrier: 17 kJ/mol
reaction energy: 0 kJ/mol

reactant: C/C(=C/[OH:1])C(=O)[C:2](=O)[Cl:3]
product: CC1=C[O:1][C:2](=O)C1=O.[ClH:3]
bonds: broken O1–H4, C2–Cl3; formed O1–C2, Cl3–H4
barrier: 142 kJ/mol
reaction energy: +24 kJ/mol

reactant: C/C(=C/O)[C:1](=O)[C:2](=O)[Cl:3]
product: C/C(=C/O)[C:1](=O)[Cl:3].[O+]#[C-:2]
bonds: broken C1–C2, C2–Cl3; formed C1–Cl3
barrier: 153 kJ/mol
reaction energy: -11 kJ/mol

* * *

reactant: C[C:1]12CNC=C1[O:2]2
product: C[C:1]1=C([O-:2])C=[NH+]C1
bonds: broken C1–O2
barrier: 22 kJ/mol
reaction energy: -228 kJ/mol

* * *

reactant: CO[C@@:1]1([F:2])[C@H](OCF)[NH:3]1
product: CO[C:1]1=[N:3]C1OCF.[FH:2]
bonds: broken C1–F2, N3–H4; formed F2–H4
barrier: 228 kJ/mol
reaction energy: +64 kJ/mol

reactant: C[O:1][C@@:2]1(F)[C@H](OCF)[NH:3]1
product: C[OH:1].FCOC1[C:2](F)=[N:3]1
bonds: broken O1–C2, N3–H4; formed O1–H4
barrier: 281 kJ/mol
reaction energy: +128 kJ/mol

* * *

reactant: C[B:3]([C:2](=N)C#[CH:1])[NH2:4]
product: C[B:3]=[NH:4].N=[C:2]=C=[CH2:1]
bonds: broken C2–B3, N4–H5; formed C1–H5
barrier: 259 kJ/mol
reaction energy: +175 kJ/mol

* * *

reactant: SB1N[NH:2]C(=[NH:1])O1
product: SB1N[N:2]=C([NH2:1])O1
bonds: broken N2–H3; formed N1–H3
barrier: 214 kJ/mol
reaction energy: -51 kJ/mol

reactant: SB1NN[C:2](=[NH:1])[O:3]1
product: SB(NN[C:2]#[N:1])[OH:3]
bonds: broken N1–H4, C2–O3; formed O3–H4
barrier: 250 kJ/mol
reaction energy: +39 kJ/mol

reactant: N=[C:1]1[NH:2]NB(S)[O:3]1
product: N=[C:1]=[N:2]NB(S)[OH:3]
bonds: broken C1–O3, N2–H4; formed O3–H4
barrier: 271 kJ/mol
reaction energy: +54 kJ/mol